Calculated relative energies of isomers, kcal/mol (gas phase, no zero-point energy; best shapes found; from a machine-learned potential, ±0.6 kcal/mol)

isomer,energy
C=C(/C=C/[SiH3])C(F)(F)F,0
FC(F)(F)C1=CC([SiH3])C1,10
C/C(=C\C=[SiH2])C(F)(F)F,13
C/C(=C/C=[SiH2])C(F)(F)F,15

---

isomer,energy
C=C1COCC1CCl,0
ClC/C=C1\CCOC1,1
C=C(/C=C/Cl)COC,17
COCC1=CC(Cl)C1,25

---

isomer,energy
N#CC1=C[C@@H]2C[C@@H]2CC1,0
C=CC/C=C/C(=C)C#N,13
N#CC1=C[C@@H]2C[C@H]2CC1,33

---

isomer,energy
C=CC1=CCCC1,0
C1=C[C@@H]2C[C@@H]2CC1,7
C=C/C=C/CC=C,20
C1=CCCCCC=1,29
C=CCC1C=CC1,31
C=C[C@@H]1C[C@H]2C[C@H]21,35
C=C=C[C@@H]1C[C@H]1C,38